Computed activation energies (gas phase, no zero-point energy; closed-shell steps only; ±0.6 kcal/mol)

reaction, barrier (kcal/mol)
C=NC(=O)CC#CC -> C=C=C(C)CN=C=O | 26.2
C=NC(=O)CC#CC -> CC1=C(CN=C=O)C1 | 43.1
C=NC(=O)CC#CC -> C=C=C1CC1(O)N=C | 58.9
C=NC(=O)CC#CC -> C=N/C(O)=C\C#CC | 62.5
C=NC(=O)CC#CC -> C=Nc1ccc(C)o1 | 63.6
C=NC(=O)CC#CC -> C=[NH+]/C([O-])=C\C#CC | 65.9
C=NC(=O)CC#CC -> C=NC1C=C=C(C)O1 | 71.4
C=CC/C=N\C(C)=O -> C=C/C=C\N=C(\C)O | 33.2
C=CC/C=N\C(C)=O -> CC1=N[C@H]2C[C@H]2CO1 | 39.8
C=CC/C=N\C(C)=O -> C=C1N=CCCCO1 | 58.4
C=CC/C=N\C(C)=O -> C.C=C/C=C\N=C=O | 71.1
NC/C=N/C(=O)Cc1ccco1 -> NC/C=[NH+]/C([O-])=C\c1ccco1 | 64.3
NC/C=N/C(=O)Cc1ccco1 -> NCC1=NC(=O)C[C@H]2C=C[C@H]1O2 | 84.8
NC/C=N/C(=O)Cc1ccco1 -> NCC/N=C1/Cc2occc2O1 | 103.4